Calculated reactions, lowest barriers found (electronic energies, gas phase; products apart; ±0.5 kcal/mol)

From ClC1=C=CC2[SiH2]C2=CS1

| product | reaction energy (kcal/mol) | barrier (kcal/mol) | kind |
|---|---|---|---|
| S=C[C@@]12[SiH2][C@@H]1[C@H]2C#CCl | 16.4 | 30.9 | [3,3] sigmatropic shift |
| [SiH2]=C1C=CC2=C(Cl)SC12 | -13.3 | 49.7 | [3,3] sigmatropic shift |
| C1#CSC=C2[SiH2]C2=C1.Cl | 30.0 | 58.3 | loss of hydrogen chloride |
| [SiH2]=C1C=C=C(Cl)SC=C1 | 0.6 | 61.8 |  |
| ClC1=C=C[C@@H]2[SiH2][C@H]2[C]S1 | 52.2 | 66.7 | [1,2] hydrogen shift |

From BN(C)C(O)C#C

| product | reaction energy (kcal/mol) | barrier (kcal/mol) | kind |
|---|---|---|---|
| B=NC.C=C=CO | 18.6 | 54.0 |  |
| CN1BC=CC1O | -44.5 | 60.1 |  |
| BNC.C#CC=O | 13.3 | 62.1 |  |
| BN=C.C=C=CO | 26.5 | 63.3 |  |
| BN(C)C=O.C#C | 2.0 | 67.4 | loss of acetylene |
| BN1CCC=C1O | -38.6 | 70.4 |  |
| BN(C)C=C=CO | -4.7 | 72.3 | [1,3] shift of a group |
| BN(C)C1OC1=C | 0.5 | 76.2 |  |